Calculated reactions, lowest barriers found (electronic energies, gas phase; products apart; closed-shell steps only; machine-learned potential)

product, barrier, reaction energy (kcal/mol)

Reactions of C=C1CCC[Si]1(O)SC
C=CCCC[Si](=O)SC	55.5 ± 0.6	26.1 ± 0.6
C=C(CCC)[Si](=O)SC	63.9 ± 0.6	24.8 ± 0.6
CS[Si@]12CCC[C@@]1(C)O2	65.9 ± 0.6	30.5 ± 0.6
C=C1CCC[SiH]1O.C=S	67.7 ± 0.7	53.2 ± 0.6
C=C1CCC=[Si]1O.CS	78.9 ± 0.6	74.2 ± 0.6  (loss of methanethiol)
C=C[Si](O)(SC)C(=C)C	82.9 ± 2.1	14.5 ± 0.6
O[Si@]12CCC[C@@H]1CCS2	93.1 ± 0.7	-4.5 ± 0.6

Reactions of CC1(S)CCC=NS1
CC12CCCN=S1S2	36.6 ± 0.6	17.8 ± 0.6
CC(=S)CC/C=N\S	41.2 ± 0.6	17.1 ± 0.6
C[C@]12CC[C@H](NS1)S2	43.4 ± 0.6	-5.2 ± 0.6
C=C1CCC=NS1.S	56.8 ± 0.6	20.5 ± 0.6  (loss of hydrogen sulfide)
CC1=CCC=NS1.S	59.1 ± 2.1	16.8 ± 0.6  (loss of hydrogen sulfide)
CC/C=N\SC(C)=S	84.3 ± 0.6	10.3 ± 0.6